Calculated reactions, lowest barriers found (electronic energies, gas phase; relative to separate molecules; ±0.8 kcal/mol)

Reactant: C=C(NC)C(C)/C(O)=C\CC
Product: CC/C=C(/O)C(C)/C(C)=N/C
Reaction energy: -4.7 kcal/mol
Barrier: 39.6 kcal/mol

Reactant: C=C(NC)C(C)/C(O)=C\CC
Product: C=C(NC)C(C)C(=O)CCC
Reaction energy: -13.2 kcal/mol
Barrier: 62.3 kcal/mol

Reactant: C=C=CC(=N)Cl.NN1CC(Cl)O1
Product: C=C(/C=C(/[NH-])Cl)[NH2+]N1CC(Cl)O1
Reaction energy: 16.6 kcal/mol
Barrier: 24.7 kcal/mol